Retro-[2+2] cycloaddition: 10 computed examples (electronic energies, gas phase; products apart; closed-shell steps only)

barrier, reaction energy in kcal/mol
O=C1SCC1=S → C=C=S.O=C=S: 62.0 ± 0.4, 0.7 ± 0.4
F[C@@]1([C@H]2C=CO2)C=NCCC1 → C#C.O=CC1(F)C=NCCC1: 82.1 ± 0.8, 18.6 ± 0.8
O=COC1CCC1 → C=C.C=COC=O: 70.2 ± 2.0, 28.0 ± 0.3
CON1COC1C → C=NOC.CC=O: 46.7 ± 0.5, -5.0 ± 0.5
CO[C@@]1(C)[C@@H](C)O[C@@H]1O → CC=O.CO/C(C)=C/O: 63.9 ± 0.4, 14.7 ± 0.4
CC(C)=C1POC1CN(C)O → CC(C)=C=CCN(C)O.O=P: 47.0 ± 0.8, 32.6 ± 0.8
CON1COC1C → C/C=N\OC.C=O: 44.3 ± 0.5, -1.1 ± 0.5
CO[C@@]1(C)[C@@H](C)O[C@@H]1O → C/C=C(/C)OC.O=CO: 52.0 ± 0.4, -5.5 ± 0.4
C[C@@H]1N2S[C@@](O)(C(=O)Cl)N12 → CC1N=N1.O=C(Cl)C(O)=S: 42.4 ± 2.1, -3.6 ± 0.7
CON1COC1C → C/C=N/OC.C=O: 47.7 ± 0.5, -1.3 ± 0.5